Calculated reactions (gas phase, no zero-point energy; closed-shell steps only)

CO[C@H]1CC[C@@H]1CN

| product | barrier (kcal/mol) | kind |
|---|---|---|
| C=C1CCC1OC.N | 70.7 ± 0.6 | loss of ammonia |
| CO.NCC1C=CC1 | 76.4 ± 0.6 | loss of methanol |
| C=CC(CCN)OC | 79.6 ± 2.1 |  |
| C=CCCC(N)OC | 91.8 ± 2.1 |  |